[1,2] shift of a group, calculated (gas phase, electronic energies; closed-shell steps only; machine-learned potential)

reaction energy, barrier in kcal/mol
- CCCC1SCS1 → [CH2-][S+]1SC1CCC: 30.5 ± 0.5, 47.0 ± 2.1
- O=C1ONCS1 → O=C1SC[NH+]1[O-]: 40.7 ± 0.4, 53.8 ± 0.4
- FCSC1NNS1 → N=S1NC1SCF: 3.4 ± 0.5, 37.0 ± 2.1
- CC1NC(=O)C(F)=NS1 → C/C=S1#[N+]C(F)=C([O-])N\1: 46.0 ± 0.6, 63.0 ± 0.6
- CCON(C)SC → CCO/S(C)=N/C: -6.3 ± 0.5, 37.9 ± 0.5